Calculated reactions, lowest barriers found (electronic energies, gas phase; relative to separate molecules; closed-shell steps only; from a machine-learned potential, ±2 kJ/mol)

product, reaction energy, barrier (kJ/mol)

CC(C)C1CN1.NN
CC(C)C(CN)NN	-121	265